Computed reactions, easiest found (electronic energies, gas phase; reactants and products apart; ±4 kJ/mol)

{
  "reactant": "C=C=Cc1ccc(C#N)cc1.C=[N+]=[N-]",
  "reactions_kj_mol": [
    {
      "product": "C=C1CN=NC1c1ccc(C#N)cc1",
      "barrier": 52,
      "reaction_energy": -182,
      "type": "[3+2] cycloaddition"
    },
    {
      "product": "C=C1CC1c1ccc(C#N)cc1.N#N",
      "barrier": 75,
      "reaction_energy": -261
    },
    {
      "product": "C=C=CC1=CC=C(C#N)[C@H]2CN=N[C@@H]12",
      "barrier": 93,
      "reaction_energy": -31,
      "type": "[3+2] cycloaddition"
    },
    {
      "product": "C=C=C[C@]12C=CC(C#N)=C[C@H]1N=NC2",
      "barrier": 118,
      "reaction_energy": 3,
      "type": "[3+2] cycloaddition"
    }
  ]
}